Easiest reactions found, calculated (gas phase, electronic energies; relative to separate molecules; closed-shell steps only; ±0.8 kcal/mol)

Reactant: CCC1(S)[BH2-][NH2+]1.CNC(=N)F
Product: CN[C@](N)(F)CC[C@]1(S)[BH2-][NH2+]1
Barrier: 83.9 kcal/mol
Reaction energy: -7.9 kcal/mol